Loss of chloromethane, calculated (electronic energies, gas phase; products apart; closed-shell steps only)

barrier, reaction energy in eV
- CCCCCl → C=CC.CCl: 4.05 ± 0.09, 1.09 ± 0.02
- ClCCCCC1CC1 → C=CCC1CC1.CCl: 4.04 ± 0.09, 1.10 ± 0.02
- ClCCCCCl → C=CCCl.CCl: 4.06 ± 0.09, 1.16 ± 0.02
- CC(=O)CCCCl → C=CC(C)=O.CCl: 4.06 ± 0.09, 1.12 ± 0.02
- CC(=O)CCCCCl → C=CCC(C)=O.CCl: 4.02 ± 0.09, 1.13 ± 0.02
- CCCCl → C=C.CCl: 4.05 ± 0.09, 1.20 ± 0.01